Computed reactions, easiest found (electronic energies, gas phase; products apart)

Start: CCN=C=C=C=CO
1. C=C.N#CC=C=CO; ΔE -33 ± 2 kJ/mol, Ea = 159 ± 2 kJ/mol
2. CC/N=C\C#CC=O; ΔE -79 ± 2 kJ/mol, Ea = 197 ± 2 kJ/mol
3. CCN=C=C=CC=O; ΔE -74 ± 2 kJ/mol, Ea = 215 ± 3 kJ/mol
4. CC[N+]#CC=C=C[O-]; ΔE 54 ± 2 kJ/mol, Ea = 223 ± 9 kJ/mol
5. OCC#CC1=NCC1; ΔE -32 ± 2 kJ/mol, Ea = 307 ± 2 kJ/mol